Calculated reactions, lowest barriers found (electronic energies, gas phase; products apart; machine-learned potential, ±0.02 eV)

# CC1=COC(C)(C)O1

| product | barrier (eV) | reaction energy (eV) | kind |
|---|---|---|---|
| CC1(C)OC1(C)C=O | 2.37 | +0.45 | [1,3] shift of a group |
| C=C=COC(C)(C)O | 3.68 | +1.24 |  |

---

# CC/N=C(/OC)SCN

| product | barrier (eV) | reaction energy (eV) | kind |
|---|---|---|---|
| C=N.CCNC(=S)OC | 1.58 | +0.44 |  |
| C=N.CC/N=C(\S)OC | 1.92 | +1.02 |  |
| CCN(C)C(=O)SCN | 2.52 | -0.73 | [1,3] shift of a group |
| CC/N=C1/NCS1.CO | 3.01 | +0.86 | loss of methanol |

---

# NC(O)(Cl)NCCP

| product | barrier (eV) | reaction energy (eV) | kind |
|---|---|---|---|
| Cl.NC(=O)NCCP | 0.18 | -0.55 | loss of hydrogen chloride |
| N.O=C(Cl)NCCP | 1.59 | -0.26 | loss of ammonia |
| NC(=O)Cl.NCCP | 1.59 | -0.03 |  |
| N=C(Cl)NCCP.O | 2.30 | +0.31 | loss of water |